[1,4] hydrogen shift, calculated barrier and reaction energy (gas phase, no zero-point energy; closed-shell steps only; from a machine-learned potential)

(barrier, reaction energy; kJ/mol)
- CC1=C(Cl)CNS1 → CC1=S=NCC1Cl: 240 ± 2, 69 ± 2
- NC#CC#CN=O → N=C=C=CC#[N+][O-]: 242 ± 2, -80 ± 2
- CCC1=NC1(NO)OC → CCC1=[NH+]C1(N[O-])OC: 181 ± 3, 157 ± 9
- O=C1CNC=C1NO → O=C1CNC/C1=[NH+]\[O-]: 183 ± 2, 21 ± 2
- C=C=CN(N)COC → C=C[CH-][N+](=N)COC: 140 ± 2, -20 ± 2
- C=CN1[C@H](COC)[C@]1(F)[SiH3] → C/C=[N+]1\[C-](COC)C1(F)[SiH3]: 268 ± 3, 132 ± 3